Computed reactant, transition state and product (gas phase, electronic energies; machine-learned potential, ±0.4 kcal/mol)

CC(Cl)/C=C/O → C/C=C/C(O)Cl ([1,3] shift of a group)

13
reactant, positions in Å
C 0.778 1.749 -0.326
C 0.014 0.500 -0.717
Cl 0.559 0.001 -2.376
C 0.210 -0.628 0.226
C -0.822 -1.271 0.768
O -0.645 -2.291 1.653
H 1.842 1.532 -0.251
H 0.635 2.536 -1.063
H 0.424 2.097 0.644
H -1.045 0.717 -0.834
H 1.221 -0.922 0.472
H -1.846 -1.010 0.530
H -1.499 -2.636 1.913

13
transition state, 35.2 kcal/mol above the reactant
C 0.970 1.852 -0.229
C -0.045 0.809 0.026
Cl -0.754 -0.655 -2.204
C 0.203 -0.348 0.718
C -0.771 -1.322 0.591
O -0.546 -2.543 0.993
H 1.976 1.512 0.005
H 0.916 2.152 -1.274
H 0.737 2.732 0.376
H -1.052 1.008 -0.308
H 1.183 -0.608 1.088
H -1.722 -1.095 0.127
H -1.272 -3.120 0.731

13
product, -0.2 kcal/mol relative to the reactant
C 1.020 2.026 0.106
C -0.020 0.962 -0.014
Cl -0.604 -2.279 -1.626
C 0.227 -0.344 0.074
C -0.838 -1.366 -0.063
O -0.767 -2.246 1.004
H 1.998 1.596 0.313
H 1.086 2.605 -0.814
H 0.772 2.722 0.907
H -1.040 1.287 -0.194
H 1.225 -0.726 0.248
H -1.822 -0.915 -0.172
H -1.411 -2.946 0.869

Changing bonds at start, saddle and product (Å; atoms numbered as listed): C2–Cl3 1.82, 2.76, 3.67; Cl3–C5 3.66, 2.87, 1.83